Computed reactions and their energies (electronic energies, gas phase; reactants and products apart; machine-learned potential, ±3 kJ/mol)

C/C=C\c1cccs1.C=P(C)(C)C
* CC1C(c2cccs2)CP1(C)(C)C, energy change -35 kJ/mol  ([2+2] cycloaddition)

C=CC.C=P(C)(C)C
* C=CCP(C)(C)(C)C, energy change +14 kJ/mol  (addition)
* CC1CCP1(C)(C)C, energy change -35 kJ/mol  ([2+2] cycloaddition)
* CC1CP(C)(C)(C)C1, energy change -34 kJ/mol  ([2+2] cycloaddition)
* C=C(C)P(C)(C)(C)C, energy change +20 kJ/mol  (addition)
* C=CCC[PH](C)(C)C, energy change +29 kJ/mol  (addition)
* C=P(C)(C)CCCC, energy change -93 kJ/mol  (addition)

C=CC(=C)C.C=P(C)(C)C
* C=CC1(C)CCP1(C)(C)C, energy change -27 kJ/mol  ([2+2] cycloaddition)
* C=CC(=C)CP(C)(C)(C)C, energy change +26 kJ/mol  (addition)
* C=C(C)C(C)CP(=C)(C)C, energy change -80 kJ/mol  (addition)
* C=CC(C)(C)CP(=C)(C)C, energy change -67 kJ/mol  (addition)
* C=C(C)/C=C\C.CP(C)C, energy change -105 kJ/mol

C=C(C)/C=C\C.C=P(C)(C)C
* C=C(/C=C\C)CP(C)(C)(C)C, energy change +19 kJ/mol  (addition)